Calculated reactions (electronic energies, gas phase; relative to separate molecules; closed-shell steps only; machine-learned potential, ±0.02 eV)

N=CPCN.OCCP
* NCPCNPCCO, barrier 2.12 eV

* * *

CC[SiH](C)CO
* CC[Si]1(C)CO1.[H][H], barrier 2.68 eV
* CC[Si](C)(C)O, barrier 2.69 eV
* C.CC[SiH]1CO1, barrier 2.85 eV
* CC[SiH](O)CC, barrier 2.91 eV
* CC.C[SiH]1CO1, barrier 2.94 eV
* C=[Si](C)CC.O, barrier 3.19 eV
* CC[SiH](C)C=O.[H][H], barrier 4.04 eV

* * *

BC1(CNC)COCC1(C)C
* BCNCC1COCC1(C)C, barrier 2.04 eV

* * *

C#CNSCS
* C=C=N.S=CS, barrier 1.44 eV
* C=C1NSCS1, barrier 1.46 eV
* [C]1CSCSN1, barrier 1.56 eV
* C#CNS.C=S, barrier 1.88 eV

* * *

CNC(NC)[SiH2]O
* CN[C@@H]1N(C)[Si@H]1O.[H][H], barrier 3.09 eV
* CNC(=[SiH2])NC.O, barrier 3.57 eV

* * *

CC1COCN1O
* CC1COC[NH+]1[O-], barrier 2.13 eV
* CC1COC=N1.O, barrier 2.45 eV
* CC1=NCOC1.O, barrier 2.51 eV
* C[C@@H]1CO[C@H](O)N1, barrier 2.99 eV
* CN1COCC1O, barrier 3.79 eV
* C=C(C)N(O)CO, barrier 3.86 eV
* CC(O)N1COC1, barrier 4.04 eV
* CCCOCN=O, barrier 4.54 eV